Computed reactions, easiest found (gas phase, no zero-point energy; from a machine-learned potential)

From CCC1CN1OC
  CC/C(C)=N\OC   energy change -26.3 ± 0.5 kcal/mol, barrier 53.7 ± 2.1 kcal/mol
  C=NC(CC)OC   energy change -41.5 ± 0.5 kcal/mol, barrier 57.8 ± 2.1 kcal/mol
  C/C=C\CNOC   energy change -6.4 ± 0.5 kcal/mol, barrier 59.4 ± 0.5 kcal/mol